[3,3] sigmatropic shift, calculated reaction energy and barrier (gas phase, no zero-point energy; closed-shell steps only; machine-learned potential, ±0.6 kcal/mol)

(reaction energy, barrier; kcal/mol)
- C=NCN=C=C1CN1 → C=NCC1(C#N)CN1: -46, 11
- C#CN(CN)C(=O)N=C → NCN=C=CCN=C=O: -20, 30
- CC(=O)CCN(C#[O+])[B-](F)(F)F → C=C(C)OC(=O)[N+](=C)[B-](F)(F)F: 15, 39
- C#CC(C)C/C=C/OC → C=CC(C=C=CC)OC: 3, 39
- C=CCC(C=C)OC=O → C=CC/C=C\COC=O: 1, 45
- C#C[C@H](SNCC)[C@@H](C)C#N → CC=C=NC=C=CSNCC: 30, 55